Calculated reactions, lowest barriers found (electronic energies, gas phase; relative to separate molecules; machine-learned potential, ±0.8 kcal/mol)

reaction, reaction energy, barrier (kcal/mol)
NNCOCS.[C-]#[N+]C(=S)SC -> CS/C(S)=N/[C]N(N)COCS | -5.9 | 26.2
NNCOCS.[C-]#[N+]C(=S)SC -> CS/C(S)=N/[C]SCOCNN | -1.6 | 34.2
NNCOCS.[C-]#[N+]C(=S)SC -> CS/C(S)=N\[C]C(NN)OCS | 5.6 | 60.8